Loss of chloromethane: 5 computed examples (electronic energies, gas phase; closed-shell steps only; from a machine-learned potential)

barrier in kJ/mol
C[C@@H]1CC=C(CS)[C@@]1(C)CCl | CC1=C(CS)C=CC1C.CCl | 294 ± 3
CC[C@@H](C)[C@](C)(CF)CCl | CCC(C)/C(C)=C/F.CCl | 373 ± 9
CC(Cl)CNCCCl | C=NCC(C)Cl.CCl | 447 ± 2
CCC1=C(C)C1(C)CCl | CC=C1C(C)=C1C.CCl | 342 ± 3
CCC1=C(C)C1(C)CCl | C=C1C(C)=C1CC.CCl | 357 ± 3